[R]CNC(C)=O (loss of ketene): computed barriers against R (gas phase, no zero-point energy; closed-shell steps only; lowest routes found; from a machine-learned potential, ±2 kJ/mol)

R = trifluoromethyl: CC(=O)NCC(F)(F)F → C=C=O.NCC(F)(F)F

barrier, kJ/mol
CC(=O)NCC(C)(C)C → C=C=O.CC(C)(C)CN: 319
CC(=O)NCCCl → C=C=O.NCCCl: 321
CC(=O)NCc1ccc(F)cc1 → C=C=O.NCc1ccc(F)cc1: 321
CC(=O)NCC(C)C → C=C=O.CC(C)CN: 321
CC(=O)NC[Si](C)(C)C → C=C=O.C[Si](C)(C)CN: 321
C=CCCNC(C)=O → C=C=O.C=CCCN: 322
CC(=O)NCC(F)(F)F → C=C=O.NCC(F)(F)F: 323
CC(=O)NCCF → C=C=O.NCCF: 323
CSCNC(C)=O → C=C=O.CSCN: 324
COCNC(C)=O → C=C=O.COCN: 325
CC(=O)NCN(C)C → C=C=O.CN(C)CN: 328
CC(=O)NCF → C=C=O.NCF: 332
CC(=O)NCCCO → C=C=O.NCCCO: 346